Computed activation energies (electronic energies, gas phase; closed-shell steps only; from a machine-learned potential)

reaction, barrier (kJ/mol)
CCN1CC=CO1>>CCN1CC1C=O,140 ± 9
CC1=C(C)[C@@H](N)[C@H](O)C1>>CC1=C(C)C(N)C=C1.O,286 ± 3
CC1=C(C)[C@@H](N)[C@H](O)C1>>C=C(C)[C@@H](C)[C@@H](N)C=O,297 ± 3
CC1=C(C)[C@@H](N)[C@H](O)C1>>C/C(=C/N)C(C)CC=O,323 ± 3
CC1=C(C)[C@@H](N)[C@H](O)C1>>C[C@H]1C[C@@H](O)[C@@H]2N[C@]12C,330 ± 3
CC1=C(C)[C@@H](N)[C@H](O)C1>>CC(C)=C(C)C(N)C=O,364 ± 3